Lowest calculated barriers found (gas phase, no zero-point energy; products apart; closed-shell steps only; ±0.6 kcal/mol)

From COC(SC)N(C)O

| product | reaction energy (kcal/mol) | barrier (kcal/mol) | kind |
|---|---|---|---|
| C/N=C(/OC)SC.O | -35.7 | 62.6 | loss of water |
| C/N=C(\OC)SC.O | -32.4 | 64.2 | loss of water |
| C=NC(OC)SC.O | -21.3 | 65.7 | loss of water |
| CON(C)C(O)SC | -3.3 | 80.8 |  |
| COC(C)SN(C)O | +6.2 | 89.0 |  |